Computed reactions, easiest found (gas phase, no zero-point energy; reactants and products apart; closed-shell steps only; from a machine-learned potential)

product, barrier, reaction energy (kcal/mol)

CC(=O)O.COC1CO1
COC(OC)OC(C)=O	46 ± 1	-25 ± 1
COC(CO)CC(=O)O	48 ± 1	-30 ± 1
COC(O)COC(C)=O	51 ± 1	-32 ± 1
CO[C@@H]1OC[C@@](C)(O)O1	60 ± 1	-23 ± 1
COC1(C(C)(O)O)CO1	80 ± 1	-2 ± 1  (addition)

* * *

COC(=O)[C@@H]1O[C@@H]1c1ccc(N)cc1
COC(=O)C(=O)Cc1ccc(N)cc1	55 ± 2	-19 ± 1

* * *

CSCC1(C)CO1
CSCC(C)C=O	57 ± 2	-17 ± 1
CS/C=C(\C)CO	60 ± 1	-9 ± 1
CS/C=C(/C)CO	60 ± 1	-9 ± 1
C=C(CO)CSC	60 ± 1	-8 ± 1
CSCCC(C)=O	64 ± 2	-24 ± 1

* * *

[SiH3][C@@H]1O[C@H]1c1ccncc1
[SiH3]O/C=C/c1ccncc1	49 ± 2	-38 ± 1
C=C(O[SiH3])c1ccncc1	52 ± 2	-40 ± 1
OC(C=[SiH2])c1ccncc1	62 ± 1	6 ± 1
O=C(C[SiH3])c1ccncc1	62 ± 2	-30 ± 1

* * *

CCOC1(C)C=C[C]N1
CCO/C(C)=C/C=C=N	31 ± 1	-13 ± 1  (ring opening)
C[C@@]12C=C[C@@H](CCO1)N2	41 ± 1	-39 ± 1
CC[OH+]C1(C)C=C[C-]=N1	66 ± 1	61 ± 1  ([1,3] hydrogen shift)
CCOC1(C)C=C=CN1	89 ± 1	23 ± 1  ([1,2] hydrogen shift)
[C-]#[N+]C(C)(C=C)OCC	90 ± 1	-13 ± 1

* * *

C=CC#CC(=S)C(=C)CC
CCC12CCC=C=C1C2=S	53 ± 1	33 ± 1
C=C/C=C1/CCC(=C)C1=S	69 ± 2	-31 ± 1
C=C(CC)C1=C=C2CC2S1	85 ± 2	45 ± 1

* * *

Oc1ccccc1.c1csc(C2CO2)c1
O=C1C=CC=C[C@@H]1[C@H]1C=C([C@@H]2CO2)SC1	40 ± 1	13 ± 1  (addition)
O=C1C=CC=C[C@@H]1[C@H]1CC=C([C@H]2CO2)S1	42 ± 1	14 ± 1  (addition)
OC1=C[C@@H]2C=C[C@H]1[C@@H]1SC([C@@H]3CO3)=C[C@H]21	43 ± 1	18 ± 1  ([4+2] cycloaddition)
C1=CS[C@@](Oc2ccccc2)([C@@H]2CO2)C1	53 ± 1	6 ± 1  (addition)
C1=C[C@@H](Oc2ccccc2)[C@H]([C@@H]2CO2)S1	56 ± 1	4 ± 1  (addition)

* * *

C=C1NCCN1CN
C=N.CC1=NCCN1	40 ± 1	10 ± 1
CC1=NCCN1CN	61 ± 1	-10 ± 1  ([1,3] hydrogen shift)
C=C1[N-]CC[NH+]1CN	73 ± 1	39 ± 1  (hydrogen shift)
C=C=NCCNCN	76 ± 1	25 ± 1